Computed reactant, transition state and product (gas phase, no zero-point energy; ±3 kJ/mol)

CC#CC1=C(CCCl)CC1 → C=C(C#CC)C(=C)CCCl (ring opening)

21
reactant, positions in Å
C -0.22 -2.74 -2.71
C 0.10 -1.60 -1.86
C 0.38 -0.66 -1.15
C 0.69 0.45 -0.33
C 0.41 0.77 0.95
C -0.38 0.09 2.02
C -1.85 0.07 1.64
Cl -2.82 -0.78 2.88
C 1.14 2.10 0.90
C 1.47 1.73 -0.58
H -1.11 -3.24 -2.34
H -0.41 -2.42 -3.73
H 0.60 -3.46 -2.72
H -0.26 0.59 2.97
H -0.04 -0.94 2.14
H -2.00 -0.46 0.70
H -2.26 1.07 1.56
H 0.51 2.98 1.01
H 2.00 2.18 1.56
H 1.04 2.39 -1.33
H 2.53 1.59 -0.79

21
transition state, 152 kJ/mol above the reactant
C 0.05 -3.05 -2.15
C 0.33 -1.75 -1.55
C 0.54 -0.67 -1.04
C 0.71 0.58 -0.39
C 0.42 0.90 0.92
C -0.58 0.24 1.83
C -1.96 0.26 1.20
Cl -3.13 -0.63 2.22
C 1.24 2.03 1.19
C 1.26 1.78 -0.94
H -0.81 -3.51 -1.67
H -0.17 -2.94 -3.21
H 0.90 -3.72 -2.05
H -0.59 0.73 2.80
H -0.28 -0.79 1.99
H -1.96 -0.21 0.23
H -2.34 1.28 1.11
H 0.90 2.84 1.85
H 2.31 1.94 1.10
H 0.64 2.66 -0.96
H 2.07 1.76 -1.67

21
product, -20 kJ/mol relative to the reactant
C 0.33 -3.25 -1.49
C 0.49 -1.83 -1.17
C 0.63 -0.66 -0.90
C 0.75 0.72 -0.53
C 0.44 1.06 0.88
C -0.68 0.30 1.54
C -2.00 0.52 0.82
Cl -3.30 -0.43 1.58
C 1.13 2.01 1.53
C 1.09 1.65 -1.44
H -0.49 -3.68 -0.91
H 0.10 -3.38 -2.54
H 1.24 -3.80 -1.26
H -0.78 0.62 2.58
H -0.45 -0.76 1.53
H -1.94 0.20 -0.22
H -2.30 1.57 0.85
H 0.88 2.27 2.54
H 1.96 2.51 1.06
H 1.11 2.69 -1.17
H 1.33 1.37 -2.46

Bond lengths, start to saddle to product (Å; atoms in order): C9-C10 1.56, 2.15, 2.99


CC(C)NCCNN → C=CC.NCCNN (loss of propene)

23
reactant, positions in Å
C 1.38 -1.36 -1.90
C 1.69 -0.94 -0.48
C 1.34 -2.06 0.51
N 1.07 0.35 -0.18
C -0.37 0.33 0.04
C -0.90 1.75 0.07
N -2.31 1.77 0.43
N -2.46 1.59 1.84
H 1.93 -2.27 -2.16
H 1.66 -0.57 -2.60
H 0.32 -1.57 -2.03
H 2.77 -0.76 -0.41
H 1.93 -2.95 0.30
H 1.54 -1.75 1.54
H 0.29 -2.32 0.44
H 1.51 0.74 0.65
H -0.85 -0.20 -0.79
H -0.67 -0.18 0.96
H -0.79 2.19 -0.92
H -0.29 2.34 0.77
H -2.71 2.66 0.15
H -2.43 2.48 2.33
H -3.36 1.17 2.00

23
transition state, 290 kJ/mol above the reactant
C 1.58 -1.31 -1.94
C 1.64 -1.28 -0.44
C 0.89 -2.34 0.33
N 1.04 0.16 -0.20
C -0.37 0.26 0.18
C -0.86 1.68 -0.04
N -2.22 1.82 0.47
N -2.18 1.96 1.89
H 2.55 -1.42 -2.42
H 1.16 0.22 -1.34
H 0.88 -2.04 -2.33
H 2.66 -1.18 -0.06
H 1.44 -3.28 0.23
H 0.79 -2.12 1.40
H -0.10 -2.50 -0.09
H 1.63 0.76 0.38
H -0.93 -0.42 -0.46
H -0.51 -0.02 1.22
H -0.88 1.89 -1.11
H -0.17 2.40 0.42
H -2.66 2.62 0.04
H -2.08 2.93 2.16
H -3.06 1.63 2.26

23
product, 63 kJ/mol relative to the reactant
C 1.08 -1.30 -1.98
C 1.79 -1.89 -1.03
C 1.22 -2.70 0.09
N 1.27 0.55 1.31
C -0.17 0.53 1.07
C -0.64 1.53 0.01
N -2.09 1.47 -0.16
N -2.72 2.13 0.94
H 1.55 -0.71 -2.76
H 1.76 0.39 0.44
H -0.00 -1.38 -2.01
H 2.87 -1.77 -1.04
H 1.69 -3.69 0.12
H 1.41 -2.22 1.05
H 0.15 -2.83 -0.03
H 1.55 1.45 1.66
H -0.46 -0.47 0.75
H -0.69 0.74 2.00
H -0.19 1.27 -0.95
H -0.30 2.53 0.28
H -2.34 1.92 -1.03
H -2.81 3.13 0.77
H -3.66 1.75 1.03

Bond lengths, start to saddle to product (Å; atoms in order): C1-H10 1.09, 1.70, 3.03; C2-N4 1.47, 1.58, 3.41; N4-H10 2.66, 1.15, 1.01


C=C/C(SN)=C(\O)OCN → C/C=C(/SN)C(=O)OCN ([1,5] hydrogen shift)

20
reactant, positions in Å
C 2.00 2.23 -0.62
C 1.69 1.57 0.50
C 0.82 0.40 0.61
S 1.29 -0.88 1.70
N 2.50 -1.69 0.80
C -0.36 0.31 -0.06
O -0.87 1.32 -0.80
O -1.13 -0.76 -0.04
C -2.51 -0.63 -0.50
N -3.19 -1.86 -0.32
H 1.68 1.89 -1.60
H 2.64 3.10 -0.59
H 2.12 1.91 1.44
H 3.37 -1.70 1.31
H 2.22 -2.64 0.60
H -0.26 2.07 -0.72
H -2.99 0.16 0.07
H -2.49 -0.36 -1.55
H -3.20 -2.13 0.65
H -2.76 -2.60 -0.85

20
transition state, 70 kJ/mol above the reactant
C 1.55 2.47 -0.60
C 1.73 1.51 0.41
C 0.98 0.34 0.54
S 1.33 -0.79 1.82
N 2.28 -1.96 1.01
C -0.27 0.33 -0.13
O -0.66 1.28 -0.88
O -1.11 -0.66 0.12
C -2.44 -0.59 -0.49
N -3.02 -1.88 -0.55
H 1.53 2.11 -1.63
H 2.03 3.42 -0.48
H 2.39 1.74 1.25
H 3.21 -2.00 1.41
H 1.85 -2.87 1.08
H 0.17 2.15 -0.72
H -3.04 0.07 0.13
H -2.34 -0.17 -1.48
H -3.11 -2.30 0.36
H -2.50 -2.49 -1.15

20
product, -101 kJ/mol relative to the reactant
C 1.19 2.96 -0.01
C 1.68 1.66 0.53
C 1.09 0.45 0.43
S 1.76 -0.89 1.35
N 1.77 -2.10 0.14
C -0.15 0.23 -0.36
O -0.43 0.85 -1.36
O -0.93 -0.73 0.16
C -2.14 -1.00 -0.61
N -2.90 -2.02 0.02
H 1.83 3.27 -0.84
H 1.25 3.73 0.76
H 2.60 1.69 1.10
H 2.71 -2.39 -0.07
H 1.22 -2.89 0.43
H 0.17 2.89 -0.39
H -2.71 -0.08 -0.67
H -1.84 -1.30 -1.61
H -3.19 -1.75 0.95
H -2.39 -2.88 0.08

Bond lengths, start to saddle to product (Å; atoms in order): O7-H16 0.97, 1.21, 2.35; C1-H16 2.27, 1.42, 1.08